Isomers by computed energy, kcal/mol (gas phase, electronic energies; best shapes found; ±0.6 kcal/mol)

isomer,energy
COC(N)(S)/C(N)=C\N,0.0
CO[C@](N)(S)[C@@]1(N)CN1,8.2
CO[C@]([NH3+])([S-])[C@@]1(N)CN1,19.9